[1,2] shift of a group: 6 computed examples (gas phase, no zero-point energy; closed-shell steps only; from a machine-learned potential)

reaction energy, barrier in kcal/mol
CCSOCl | CCS(=O)Cl | -43.7 ± 0.4 | 9.1 ± 2.1
B[C@@]1(C)NCO[C@H]1C | CC1=[NH+]COC(C)[BH2-]1 | -6.3 ± 0.6 | 11.9 ± 0.6
CPC(N)N=O | CP/[N+]([O-])=C/N | -16.5 ± 0.4 | 16.6 ± 0.5
CO/N=C/B(O)N(C)C | [CH]N(OC)B(O)N(C)C | 36.6 ± 0.6 | 47.2 ± 0.6
C/C=C(\C#N)C(C)C | [C-]#[N+]/C(=C\C)C(C)C | 21.8 ± 0.6 | 59.5 ± 0.6
C=C1ONCNC1(C)CC | C=C1[NH+]([O-])CNC1(C)CC | 14.5 ± 0.7 | 68.1 ± 2.1